Calculated relative energies of isomers, kcal/mol (gas phase, no zero-point energy; best shapes found; from a machine-learned potential, ±0.4 kcal/mol)

C=NC#CBO  0.0
C=NC1=CB1O  0.2
CN=C=C=BO  6.1
C#[N+]/[C-]=C\BO  32.5
CN=C=C1BO1  37.4

CC1=C(C(=O)C=O)CC(C)O1  0.0
C[C@]1(O)CC=C[C@H]1C(=O)C=O  4.6
C=CCC(C(C)=O)C(=O)C=O  11.1
C=CCC(C(=C)O)C(=O)C=O  23.4